Calculated reaction energies (electronic energies, gas phase; reactants and products apart; from a machine-learned potential, ±0.5 kcal/mol)

reactant: CN(C)/[CH:2]=[CH:1]/[SiH3].[SiH4:3]
product: CN(C)[CH2:2][CH:1]([SiH3])[SiH3:3]
bonds: broken Si3–H4; formed C1–Si3, C2–H4
reaction energy: -23.9 kcal/mol

reactant: CN(C)/C=[CH:1]/[SiH3].[SiH4:2]
product: CN(C)C=[C:1]([SiH3])[SiH3:2].[H:3][H:4]
bonds: broken C1–H3, Si2–H4; formed C1–Si2, H3–H4
reaction energy: 4.4 kcal/mol

reactant: C[N:1](/C=C/[SiH3])[CH3:2].[SiH4:3]
product: C[N:1](/C=C/[SiH3])[SiH3:3].[CH4:2]
bonds: broken N1–C2, Si3–H4; formed N1–Si3, C2–H4
reaction energy: -28.4 kcal/mol